Calculated reactions (gas phase, no zero-point energy; relative to the pair in contact; from a machine-learned potential)

C[S-:2].O=C1C=[CH:1]C(=O)C=C1C1CC1>>C[S:2][CH:1]1C=C([O-])C(C2CC2)=CC1=O
formed C1–S2
Ea = 0.11 ± 0.04 eV

C[S-:2].O=C1C=C(C2CC2)C(=O)[CH:1]=C1>>C[S:2][CH:1]1C=C([O-])C=C(C2CC2)C1=O
formed C1–S2
Ea = 0.13 ± 0.04 eV

C[S-:2].O=C1C=CC(=O)C([CH:1]2CC2)=C1>>C[SH:2].O=C1C=CC([O-])=CC1=[C:1]1CC1
broken C1–H3; formed H3–S2
Ea = 0.96 ± 0.04 eV

C[S-:3].O=C1C=CC(=O)C([CH:1]2C[CH2:2]2)=C1>>C[S:3][CH2:2]C/[CH:1]=C1\C=C([O-])C=CC1=O
broken C1–C2; formed C2–S3
Ea = 1.95 ± 0.10 eV

O=C1C=CC(=[O:1])C(C2CC2)=C1.[CH3:2][S-:3]>>[O-]c1ccc([O:1][CH2:2][SH:3])c(C2CC2)c1
broken C2–H4; formed O1–C2, S3–H4
Ea = 2.32 ± 0.04 eV

C[S-:5].O=C1C=C[C:1](=O)[C:2]([CH:3]2C[CH2:4]2)=C1>>C[S:5][C:1](=O)/C=C\C(=O)C=[C:2]=[CH:3]C[CH2-:4]
broken C1–C2, C3–C4; formed C1–S5
Ea = 3.60 ± 0.10 eV

C=C[O-:2].COCC1=CC(=O)[CH:1]=CC1=O>>C=C[O:2][CH:1]1C=C([O-])C(COC)=CC1=O
formed C1–O2
Ea = 0.31 ± 0.02 eV